Calculated barriers for different R in [R]CCC(=O)[O-] ([1,3] hydrogen shift) (gas phase, no zero-point energy; closed-shell steps only; lowest routes found; machine-learned potential)

R = methoxy: COCCC(=O)[O-] → COC/C=C(\[O-])O

R,barrier / kJ/mol,reaction energy / kJ/mol
acetoxy,217 ± 2,73 ± 2
mercapto,218 ± 2,90 ± 2
silyl,220 ± 2,90 ± 2
tert-butyl,220 ± 2,88 ± 2
chloromethyl,220 ± 2,101 ± 2
formyl,221 ± 1,84 ± 1
vinyl,222 ± 1,93 ± 1
fluoromethyl,224 ± 2,103 ± 2
methoxy,224 ± 1,75 ± 1
dimethylamino,224 ± 2,85 ± 2
cyano,224 ± 2,93 ± 2
trifluoromethyl,225 ± 3,90 ± 3
dimethylphosphino,225 ± 2,82 ± 2
methoxymethyl,225 ± 1,95 ± 1
propargyl,225 ± 1,109 ± 1
methylthio,225 ± 2,78 ± 2
cyanomethyl,226 ± 2,92 ± 2
methyl,227 ± 1,101 ± 1
isopropyl,227 ± 1,96 ± 1
amino,228 ± 2,99 ± 2
ethynyl,228 ± 1,101 ± 1
aminomethyl,229 ± 2,93 ± 2
propynyl,229 ± 2,102 ± 1
carbamoyl,229 ± 2,94 ± 2
H,230 ± 1,103 ± 1
difluoromethyl,230 ± 2,94 ± 2
2-oxopropyl,231 ± 2,97 ± 2
hydroxymethyl,233 ± 1,100 ± 1
hydroxy,235 ± 1,110 ± 1